Calculated reactions (electronic energies, gas phase; products apart)

reactant: C=[C:1]=C[CH:2]1NC[N:3]1[CH3:4]
product: C=[CH:1]/C=[CH:2]/NC[N:3]=[CH2:4]
bonds: broken C2–N3, C4–H5; formed C1–H5
reaction energy: -117 ± 2 kJ/mol
barrier: 194 ± 2 kJ/mol

reactant: C=[C:1]=C[CH:2]1N[CH2:3][N:4]1C
product: C=[CH:1]/C=[CH:2]\N/[CH:3]=[N:4]/C
bonds: broken C2–N4, C3–H5; formed C1–H5
reaction energy: -169 ± 2 kJ/mol
barrier: 200 ± 2 kJ/mol

reactant: CN1C[NH:4][CH:3]1[CH:2]=C=[CH2:1]
product: C([CH3:1])#[CH:2].CN1C[N:4]=[CH:3]1
bonds: broken C2–C3, N4–H5; formed C1–H5
reaction energy: 68 ± 2 kJ/mol
barrier: 202 ± 3 kJ/mol

reactant: C=C=C[CH:1]1[NH:2][CH2:3][N:4]1C
product: C=C=C/[CH:1]=[N:4]\C.[NH:2]=[CH2:3]
bonds: broken C1–N2, C3–N4
reaction energy: 25 ± 2 kJ/mol
barrier: 208 ± 9 kJ/mol

reactant: C=C=C[CH:1]1[NH:2][CH2:3][N:4]1C
product: C=C=C/[CH:1]=[N:4]/C.[NH:2]=[CH2:3]
bonds: broken C1–N2, C3–N4
reaction energy: 11 ± 2 kJ/mol
barrier: 236 ± 9 kJ/mol

* * *

reactant: CC1=CC=C[O:1][CH:2]1NO
product: CC(/C=C\C=[O:1])=[CH:2]/NO
bonds: broken O1–C2
reaction energy: 45 ± 3 kJ/mol
barrier: 98 ± 3 kJ/mol

reactant: CC1=CC=[CH:1]O[CH:2]1NO
product: CC1=[C:2](NO)O[CH2:1]C=C1
bonds: broken C2–H3; formed C1–H3
reaction energy: 17 ± 3 kJ/mol
barrier: 214 ± 3 kJ/mol